Lowest calculated barriers found (gas phase, electronic energies; reactants and products apart; closed-shell steps only; from a machine-learned potential)

# CC(C)(C)C(=N)N
  CC(C)(C)C#N.N   barrier 64 ± 1 kcal/mol   energy change +7 ± 1 kcal/mol  (loss of ammonia)
  CC1(C)CC1=N.N   barrier 90 ± 1 kcal/mol   energy change +46 ± 1 kcal/mol  (loss of ammonia)
  CC(C)C.N=C=N   barrier 98 ± 1 kcal/mol   energy change +22 ± 1 kcal/mol
  CC(C)C.N#CN   barrier 104 ± 1 kcal/mol   energy change +18 ± 1 kcal/mol
# C=C(O)C(C)=N.CCP(S)CC
  C=C(O)C(C)(S)NP(CC)CC   barrier 73 ± 1 kcal/mol   energy change 0 ± 1 kcal/mol
# N=NC1=C=NCCC1
  N#[N+][C-]1C=NCCC1   barrier 17 ± 1 kcal/mol   energy change -44 ± 1 kcal/mol  ([1,4] hydrogen shift)
  C=C.C=NC#CN=N   barrier 59 ± 1 kcal/mol   energy change +44 ± 1 kcal/mol  (retro-[4+2] cycloaddition)
  C1=C=NCCC=1.N#N.[H][H]   barrier 64 ± 1 kcal/mol   energy change +12 ± 1 kcal/mol
# C=C(C)C(O)S.CC1(Br)CC1=O
  C=C(C)[C@H](O)SC(=O)C[C@H](C)Br   barrier 38 ± 1 kcal/mol   energy change -56 ± 1 kcal/mol
# C1C[C@H]2N=N[C@@H]1CO2
  C1=NN=CCC1.C=O   barrier 48 ± 1 kcal/mol   energy change +25 ± 1 kcal/mol  (retro-[4+2] cycloaddition)
  O=CC1CCC=NN1   barrier 62 ± 1 kcal/mol   energy change -5 ± 1 kcal/mol
  OCC1CC=CN=N1   barrier 73 ± 1 kcal/mol   energy change +9 ± 1 kcal/mol
# C=C=C1CC=C(F)SC1
  C=C1CC(C(F)=S)C1=C   barrier 46 ± 1 kcal/mol   energy change +2 ± 1 kcal/mol  ([3,3] sigmatropic shift)
  C=C=C=C.C=CC(F)=S   barrier 59 ± 1 kcal/mol   energy change +43 ± 1 kcal/mol  (retro-[4+2] cycloaddition)
  C#CC(=C)C/C=C(/F)S   barrier 63 ± 1 kcal/mol   energy change +19 ± 1 kcal/mol
  C=CC1=CC=C(F)SC1   barrier 63 ± 1 kcal/mol   energy change -18 ± 1 kcal/mol  ([1,3] hydrogen shift)
  C=C1[C@]23CS[C@@]1(F)[C@@H]2C3   barrier 68 ± 2 kcal/mol   energy change +40 ± 1 kcal/mol
  C#CC(=C)CCC(F)=S   barrier 71 ± 1 kcal/mol   energy change +10 ± 1 kcal/mol
  C=C=C1C[C-]2C(F)[S+]2C1   barrier 76 ± 1 kcal/mol   energy change +56 ± 1 kcal/mol